Calculated reactions, lowest barriers found (gas phase, electronic energies; products apart; closed-shell steps only; from a machine-learned potential)

reaction, barrier, reaction energy (kcal/mol)
C=C(C)CC(F)C(F)(F)F -> C=C(C)/C=C/C(F)(F)F.F | 64.4 ± 0.7 | +7.4 ± 0.7
C=C(C)CC(F)C(F)(F)F -> C=C(C)/C=C\C(F)(F)F.F | 69.0 ± 0.7 | +13.2 ± 0.7
C=C(C)CC(F)C(F)(F)F -> C[C@H]1C[C@H]1[C@@H](F)C(F)(F)F | 77.5 ± 2.1 | +7.1 ± 0.7
C=C(C)CC(F)C(F)(F)F -> C[C@H]1C[C@H]1[C@H](F)C(F)(F)F | 78.1 ± 2.1 | +7.4 ± 0.7
C=C(C)CC(F)C(F)(F)F -> C=C(C)CC(F)=C(F)F.F | 81.6 ± 0.7 | +34.1 ± 0.7
FC(CCl)C1CCC1 -> FCC(Cl)C1CCC1 | 59.3 ± 0.6 | +0.2 ± 0.6
FC(CCl)C1CCC1 -> Cl/C=C/C1CCC1.F | 62.2 ± 0.6 | +14.1 ± 0.6
FC(CCl)C1CCC1 -> ClCC=C1CCC1.F | 62.2 ± 0.6 | +13.8 ± 0.6
FC(CCl)C1CCC1 -> C=C(F)C1CCC1.Cl | 66.8 ± 0.6 | +15.7 ± 0.6
FC(CCl)C1CCC1 -> C=C(CC)C(F)CCl | 80.6 ± 2.1 | -3.5 ± 0.6
FC(CCl)C1CCC1 -> FC(Cl)CC1CCC1 | 81.1 ± 0.6 | -0.8 ± 0.6
FC(CCl)C1CCC1 -> FCCC/C=C/CCl | 85.6 ± 0.6 | -2.6 ± 0.6
CC(=O)CCCF -> C=CCC(C)=O.F | 63.1 ± 0.5 | +14.8 ± 0.5
CC(=O)CCCF -> C=C(O)CCCF | 70.5 ± 0.5 | +12.2 ± 0.5
CC(=O)CCCF -> CC1(F)CCCO1 | 73.1 ± 0.5 | -5.8 ± 0.5
CC(=O)CCCF -> C/C(O)=C/CCF | 73.7 ± 0.5 | +9.6 ± 0.5
CC(=O)CCCF -> C=CCF.CC=O | 83.1 ± 0.5 | +32.7 ± 0.5
CC(=O)CCCF -> C[C@H]1O[C@H]1CCF | 91.4 ± 2.1 | +26.6 ± 0.5
CC(=O)CCCF -> C=C=O.CCCF | 92.5 ± 0.5 | +28.8 ± 0.5
CC#CCC(F)C(C)=O -> C=C=C(C)O/C(C)=C/F | 53.7 ± 0.6 | +26.5 ± 0.6
CC#CCC(F)C(C)=O -> CC#C/C=C/C(C)=O.F | 62.2 ± 0.6 | +8.4 ± 0.6
CC#CCC(F)C(C)=O -> C=C(O)C(F)CC#CC | 72.1 ± 0.6 | +11.5 ± 0.6
CC#CCC(F)C(C)=O -> CC#CC/C(F)=C(/C)O | 73.0 ± 0.6 | +11.4 ± 0.6
CC#CCC(F)C(C)=O -> CC1=C=C[C@H](F)[C@@H](C)O1 | 75.3 ± 0.6 | +26.4 ± 0.6
CC#CCC(F)C(C)=O -> CC1=C=C[C@H](F)[C@@]1(C)O | 78.7 ± 0.6 | +40.5 ± 2.1
CC#CCC(F)C(C)=O -> CC1=C=C[C@H](F)[C@]1(C)O | 79.9 ± 0.6 | +41.6 ± 0.6
CC#CCC(F)C(C)=O -> C.CC#CCC(F)=C=O | 95.8 ± 0.6 | +42.4 ± 0.6